Computed reactions, easiest found (gas phase, no zero-point energy; reactants and products apart; closed-shell steps only; from a machine-learned potential)

CC(C)(C)CO.O=P(O)(O)O
* CC(C)(C)COP(O)(O)(O)O, Ea = 25 ± 1 kcal/mol; ΔE 1 ± 1 kcal/mol
* CC(C)(C)C(O)P(O)(O)(O)O, Ea = 89 ± 1 kcal/mol; ΔE 30 ± 1 kcal/mol
C=CC=C.OCO
* C=CC(C)OCO, Ea = 52 ± 1 kcal/mol; ΔE -14 ± 1 kcal/mol
* C/C=C\COCO, Ea = 55 ± 1 kcal/mol; ΔE -12 ± 1 kcal/mol
* C=CCCOCO, Ea = 59 ± 1 kcal/mol; ΔE -10 ± 1 kcal/mol
CO.NCCO
* COCCN.O, Ea = 77 ± 1 kcal/mol; ΔE -3 ± 1 kcal/mol
* CNCCO.O, Ea = 81 ± 1 kcal/mol; ΔE -7 ± 1 kcal/mol
* CC(N)CO.O, Ea = 98 ± 2 kcal/mol; ΔE -17 ± 1 kcal/mol